Isomers, calculated energies in kcal/mol (gas phase, no zero-point energy; best shapes found; ±0.7 kcal/mol)

| isomer | energy |
|---|---|
| C=C/C(Cl)=C1/C=C(C)C1C | 0.0 |
| C=CC(Cl)=C=C/C(C)=C\C | 8.5 |
| CC1=CC2=C(Cl)[C@@H]2C[C@H]1C | 18.7 |